Calculated barriers (gas phase, no zero-point energy; relative to separate molecules; closed-shell steps only; from a machine-learned potential)

C/C(=C/[CH2:2][PH:3]C)[NH:1]C → C/C(C=[CH2:2])=[N:1]\C.C[PH2:3] (fragmentation): broken N1–H4, C2–P3; formed P3–H4; activation energy 186 ± 2 kJ/mol

C=CC(N=S)[OH:1].O=[C:2]1C(F)[SiH2:3]1 → C=C[C@H](N=S)[O:1][SiH2:3][C@@H](F)[CH:2]=O (two become one): broken O1–H4, C2–Si3; formed O1–Si3, H4–C2; activation energy 36 ± 9 kJ/mol

C=CC(O)[N:1]=[S:2].F[CH:4]1[SiH2]C1=[O:3] → C=CC(O)[NH:1][S:2][O:3]C1=[C:4](F)[SiH2]1 (addition): broken C4–H5; formed N1–H5, S2–O3; activation energy 75 ± 9 kJ/mol

CC1=C=[CH:1][O:2][CH:3](ON)[CH2:4]1 → CC(C#[CH:1])=[CH2:4].NO[CH:3]=[O:2] (retro-[4+2] cycloaddition): broken C1–O2, C3–C4; activation energy 145 ± 3 kJ/mol

C[C:1]1=C=C[O:2][CH:3](ON)[CH2:4]1 → C[C:1]#CC=[O:2].NO[CH:3]=[CH2:4] (retro-[4+2] cycloaddition): broken C1–C4, O2–C3; activation energy 152 ± 3 kJ/mol

Br/[CH:3]=[C:4]1/CCN1.C/[N:1]=C1/ON[CH2:2]1 → C[N:1](C1=[CH:2]NO1)[C:4]1([CH2:3]Br)CCN1 (addition): broken C2–H5; formed N1–C4, H5–C3; activation energy 162 ± 4 kJ/mol

Br/[CH:3]=[C:4]1/CCN1.C1NO/[C:2]1=N/[CH3:1] → Br[CH2:3][C@:4]1([C@@:2]2(N=[CH2:1])CNO2)CCN1 (addition): broken C1–H5; formed C2–C4, H5–C3; activation energy 170 ± 4 kJ/mol

Br/[CH:3]=[C:4]1/CCN1.C1NO/[C:2]1=N/[CH3:1] → Br[C@H:3]([C@@:2]1(N=[CH2:1])CNO1)[C@H:4]1CCN1 (addition): broken C1–H5; formed C2–C3, H5–C4; activation energy 184 ± 4 kJ/mol

C=C[C:1](OC)(/C(C)=C\[OH:3])[F:2] → C=C/[C:1](OC)=C(/C)C=[O:3].[FH:2] (loss of hydrogen fluoride): broken C1–F2, O3–H4; formed F2–H4; activation energy 104 ± 3 kJ/mol

COC(F)([CH:2]=[CH2:1])/[C:3](C)=C\[OH:4] → CO[C@]1(F)[C@H:2]([CH3:1])[C@:3]1(C)C=[O:4] (rearrangement): broken O4–H5; formed C1–H5, C2–C3; activation energy 146 ± 3 kJ/mol

C=C[C:1](F)(/C(C)=C\[OH:3])[O:2]C → C=C/[C:1](F)=C(\C)C=[O:3].C[OH:2] (loss of methanol): broken C1–O2, O3–H4; formed O2–H4; activation energy 152 ± 3 kJ/mol

C=C[C:1](F)(/C(C)=C\[OH:3])[O:2]C → C=C/[C:1](F)=C(/C)C=[O:3].C[OH:2] (loss of methanol): broken C1–O2, O3–H4; formed O2–H4; activation energy 162 ± 3 kJ/mol

COC(F)(/C(C)=C\[OH:3])[CH:2]=[CH2:1] → COC1(F)C(C)=C[O:3][CH2:1][CH2:2]1 (rearrangement): broken O3–H4; formed C1–O3, C2–H4; activation energy 287 ± 3 kJ/mol

CSCOS[SH:3].OCCC[CH2:1][F:2] → CSCOS[S:3][CH2:1]CCCO.[FH:2] (exchange): broken C1–F2, S3–H4; formed C1–S3, F2–H4; activation energy 246 ± 4 kJ/mol

CSC[O:2][S:3]S.OCCC[CH2:1]F → CSC[OH:2].OCCC[CH:1](F)[S:3]S (exchange): broken C1–H4, O2–S3; formed C1–S3, H4–O2; activation energy 314 ± 4 kJ/mol